COC(C)=O with 4 partners: lowest calculated barriers found (electronic energies, gas phase; relative to separate molecules; from a machine-learned potential, ±0.5 kcal/mol)

| partner | products | barrier (kcal/mol) | reaction energy (kcal/mol) |
|---|---|---|---|
| phenol | CO[C@](C)(O)[C@H]1C=CC=CC1=O | 33.3 | 18.6 |
| phosphaethene | COPCC(C)=O | 37.8 | -22.3 |
| silane | COC(C)O[SiH3] | 39.5 | -23.9 |
| methanethiol | COC(C)(O)SC | 39.8 | 5.1 |